Reactions found by calculation (electronic energies, gas phase; reactants and products apart; closed-shell steps only; machine-learned potential)

reactant: C=C(C#[CH:1])C=O.NSCCO[NH2:2]
product: C=C(/[C-]=[CH:1]\[NH2+:2]OCCSN)C=O
bonds: formed C1–N2
barrier: 134 ± 4 kJ/mol
reaction energy: +120 ± 4 kJ/mol

reactant: C#C[C:1](C=O)=[CH2:2].NOCCS[NH2:3]
product: C#C[CH:1](C=O)[CH2:2][NH:3]SCCON
bonds: broken N3–H4; formed C1–H4, C2–N3
barrier: 278 ± 4 kJ/mol
reaction energy: -67 ± 4 kJ/mol

---

reactant: CC1=C[O:1][C:2]1=S
product: CC(C=[O:1])=[C:2]=S
bonds: broken O1–C2
barrier: 28 ± 2 kJ/mol
reaction energy: -86 ± 2 kJ/mol

reactant: C[C:1]1=[CH:2][O:3][C:4]1=S
product: C[C:1]#[CH:2].S=[C:4]=[O:3]
bonds: broken C1–C4, C2–O3
barrier: 172 ± 2 kJ/mol
reaction energy: -80 ± 2 kJ/mol

---

reactant: O[CH2:4][C:1]1([Cl:3])C=C[CH:2]=[O+]1
product: O[CH:4]([C:1]1=[O+][CH2:2]C=C1)[Cl:3]
bonds: broken C1–Cl3, C4–H5; formed C2–H5, Cl3–C4
barrier: 211 ± 2 kJ/mol
reaction energy: -40 ± 2 kJ/mol

reactant: ClC1(C[OH:3])[CH:1]=CC=[O+:2]1
product: Cl[C@@]12C[O:3][C@@H:1]1C=C[OH+:2]2
bonds: broken O3–H4; formed C1–O3, O2–H4
barrier: 239 ± 2 kJ/mol
reaction energy: +181 ± 2 kJ/mol

---

reactant: C[C@@:1]12C[C@@:2]1(Cl)C2.NO[C:3]1(Cl)C[CH2:4]1
product: C[C@@:1]12C[C@@:2](Cl)(C1)[CH2:4]C[C@:3]2(Cl)ON
bonds: broken C1–C2, C3–C4; formed C1–C3, C2–C4
barrier: 278 ± 9 kJ/mol
reaction energy: -339 ± 4 kJ/mol

reactant: Cl[C@@]12C[C@@:2]1([CH3:1])[CH2:3]2.NOC1(Cl)C[CH2:4]1
product: ClC1([CH3:3])C[C:2]1=[CH2:1].NOC1(Cl)C[CH2:4]1
bonds: broken C1–H5, C2–C3, C4–H6; formed C3–H6, H5–C4
barrier: 309 ± 9 kJ/mol
reaction energy: -33 ± 4 kJ/mol